Lowest calculated barriers found (electronic energies, gas phase; products apart; closed-shell steps only)

From COC[C@H]1[C@@H]2[C@@H](Oc3ccccc3)[C@H]12
* COC/C=C/C=C/Oc1ccccc1, barrier 53 ± 1 kcal/mol, reaction energy -28 ± 1 kcal/mol

From CS(=O)(=O)[C@@H]1[C@@H]2C[C@@H]21
* C=C/C=C\S(C)(=O)=O, barrier 45 ± 1 kcal/mol, reaction energy -25 ± 1 kcal/mol
* C=C/C=C/S(C)(=O)=O, barrier 57 ± 2 kcal/mol, reaction energy -27 ± 1 kcal/mol
* CS(=O)(O)=CC1C=C1, barrier 84 ± 1 kcal/mol, reaction energy 55 ± 1 kcal/mol

From OCC1[C@@H]2C[C@@H]12
* C1CC1C1CO1, barrier 64 ± 1 kcal/mol, reaction energy -8 ± 1 kcal/mol
* C=C[C@H]1C[C@H]1O, barrier 78 ± 1 kcal/mol, reaction energy -18 ± 1 kcal/mol
* C=C1[C@@H]2C[C@@H]12.O, barrier 82 ± 1 kcal/mol, reaction energy 17 ± 1 kcal/mol  (loss of water)
* O[C@@H]1C[C@H]2C[C@H]21, barrier 92 ± 2 kcal/mol, reaction energy -13 ± 1 kcal/mol